Loss of propene: 6 computed examples (electronic energies, gas phase; products apart; closed-shell steps only; from a machine-learned potential, ±0.6 kcal/mol)

(barrier, reaction energy; kcal/mol)
CC(=C=CS)OC(C)C>>C=CC.CC(=O)/C=C/S  46.2  -6.4
C=CC#CN(CO)CC=C>>C=CC.C=CC#C/N=C/O  51.6  +2.8
C/C(Br)=C(\C)CC(C)C>>C=C(C)C(C)Br.C=CC  60.4  +24.2
C=C(C)OC#CCC(C)C>>C=C=COC(=C)C.C=CC  61.7  +21.1
C=CCCC(Cl)OCC>>C=C(Cl)OCC.C=CC  63.7  +25.2
CC(C)C1(C(N)=[NH2+])[BH2-]C1>>BC(C)=C(N)N.C=CC  81.2  +13.6